Retro-[4+2] cycloaddition: 6 computed examples (gas phase, no zero-point energy; products apart; machine-learned potential, ±3 kJ/mol)

(barrier, reaction energy; kJ/mol)
C[C@@H]1C[C@H](S)C=C=N1 | C=CC.N#C/C=C/S | 99 | -64
OC1=CCOC(CS)O1 | C=CC(=O)O.O=CCS | 105 | -7
CC(O)N1NC=C(O)OC1=N | CC(O)N=C=N.N=CC(=O)O | 152 | -67
CC(Cl)C1=C=CSCC1 | C=C.CC(Cl)C#CC=S | 193 | 124
NC1=C(Br)C(=C=S)C(F)OC1 | C=C(N)C(Br)=C=C=S.O=CF | 204 | 113
C[C@@H]1C[C@H](S)C=C=N1 | C#C/N=C\C.C=CS | 209 | 101